Loss of ethylene, calculated barrier and reaction energy (gas phase, no zero-point energy; products apart; closed-shell steps only; machine-learned potential)

(barrier, reaction energy; kJ/mol)
C=COC(=C)SCC>>C=C.C=COC(C)=S  179 ± 2  +47 ± 2
CCPOC(=O)Cl>>C=C.O=C(Cl)OP  238 ± 2  +135 ± 2
C#CC(CC)CCC(=C)C>>C=C.C=C=CCCC(=C)C  250 ± 2  +111 ± 2
C=COC(/C=C\[SiH3])CC>>C=C.C=CO/C=C/C[SiH3]  255 ± 3  +115 ± 3
CCOP1CNOC1>>C=C.OP1CNOC1  274 ± 2  +66 ± 2
C=COC(/C=C/C1CCC1)CF>>C=C.O=C(/C=C/C1CCC1)CF  282 ± 4  +17 ± 4
CCOC(C=O)N(C)N>>C=C.CN(N)C(O)C=O  296 ± 3  +63 ± 3
C=C(C=O)C(=C=O)CC>>C=C.C=C(C#CO)C=O  328 ± 2  +256 ± 2
C=C(CC)/C(CC)=C(\C)CC>>C=C.C=C/C(CC)=C(\C)CC  358 ± 9  +107 ± 2
C=COC(/C=C/P(C)C)OC>>C=C.COC(=O)/C=C/P(C)C  397 ± 3  -52 ± 3